[1,5] hydrogen shift: 6 computed examples (gas phase, no zero-point energy; closed-shell steps only; ±0.6 kcal/mol)

reaction energy, barrier in kcal/mol
- CC/C=N\C=O → C/C=C\N=C/O: +3, 33
- C=C/C(OCC)=C(\C)CC → C=C(CC)/C(=C\C)OCC: 0, 39
- C=C=C/N=C/C(=S)C(=S)Br → C#C/C=N\CC(=S)C(=S)Br: +6, 42
- C=C1N=C(Cl)CC=C=C1C → CC1=C=CC=C(Cl)N=C1C: -10, 47
- C/N=N\C=C\P → C=N/N=C/CP: -16, 65
- N=C=C(N)C1=C(Cl)COCO1 → N=C/C(N)=C1/OCOC=C1Cl: -19, 72